Computed reactions, easiest found (gas phase, electronic energies; reactants and products apart; closed-shell steps only)

{
  "reactant": "C/C=N/O[C@@H]1ON=C[C@H]1N",
  "reactions_kcal_mol": [
    {
      "product": "CCN=O.Nc1cnoc1",
      "barrier": 58.2,
      "reaction_energy": 18.0,
      "error": 0.7
    },
    {
      "product": "C/C=N/OC=O.N=C=CN",
      "barrier": 71.3,
      "reaction_energy": 2.8,
      "error": 0.7
    },
    {
      "product": "C[C@H]1NO[C@@H]2ON=C[C@H]2N1",
      "barrier": 74.2,
      "reaction_energy": 12.5,
      "error": 0.7
    }
  ]
}

* * *

{
  "reactant": "C=[N+](C)[O-].Nc1ccccc1",
  "reactions_kcal_mol": [
    {
      "product": "CN1C[C@@H]2C=CC=C(N)[C@@H]2O1",
      "barrier": 25.1,
      "reaction_energy": -0.3,
      "error": 0.8,
      "type": "[3+2] cycloaddition"
    },
    {
      "product": "CN1C[C@@H]2C=C(N)C=C[C@@H]2O1",
      "barrier": 27.0,
      "reaction_energy": 3.5,
      "error": 0.8,
      "type": "[3+2] cycloaddition"
    },
    {
      "product": "CN1C[C@@H]2C=CC=C[C@]2(N)O1",
      "barrier": 29.1,
      "reaction_energy": -0.9,
      "error": 0.8,
      "type": "[3+2] cycloaddition"
    },
    {
      "product": "C=[N+]([O-])CC1C=CC=C(N)C1",
      "barrier": 41.2,
      "reaction_energy": 5.6,
      "error": 0.8,
      "type": "addition"
    }
  ]
}

* * *

{
  "reactant": "CC#Cc1ccccc1.CCO",
  "reactions_kcal_mol": [
    {
      "product": "CCO/C(C)=C/c1ccccc1",
      "barrier": 49.8,
      "reaction_energy": -29.4,
      "error": 0.5,
      "type": "addition"
    },
    {
      "product": "CC#CC1=CC(OCC)CC=C1",
      "barrier": 69.0,
      "reaction_energy": 18.8,
      "error": 0.5,
      "type": "addition"
    },
    {
      "product": "CC#CC1=CC(CCO)C=CC1",
      "barrier": 77.5,
      "reaction_energy": 12.7,
      "error": 0.5,
      "type": "addition"
    }
  ]
}

* * *

{
  "reactant": "FC1CNC1=S",
  "reactions_kcal_mol": [
    {
      "product": "C=[NH+]/C([S-])=C/F",
      "barrier": 44.6,
      "reaction_energy": 34.6,
      "error": 0.4,
      "type": "ring opening"
    },
    {
      "product": "FC1CN=C1S",
      "barrier": 48.5,
      "reaction_energy": 11.4,
      "error": 0.4,
      "type": "[1,3] hydrogen shift"
    },
    {
      "product": "C=CF.N=C=S",
      "barrier": 52.1,
      "reaction_energy": 6.4,
      "error": 2.1,
      "type": "retro-[2+2] cycloaddition"
    },
    {
      "product": "FC1=C(S)NC1",
      "barrier": 73.4,
      "reaction_energy": 24.0,
      "error": 0.5
    },
    {
      "product": "F.S=C1C=CN1",
      "barrier": 79.7,
      "reaction_energy": 31.2,
      "error": 0.5,
      "type": "loss of hydrogen fluoride"
    },
    {
      "product": "N=CC(F)C=S",
      "barrier": 96.1,
      "reaction_energy": 7.3,
      "error": 0.5
    }
  ]
}

* * *

{
  "reactant": "C[C@@H]1N[C@@H]1NO.O=C(Br)CNO",
  "reactions_kcal_mol": [
    {
      "product": "C[C@@H]1N[C@@H]1N(O)[C@](O)(Br)CNO",
      "barrier": 26.3,
      "reaction_energy": -11.2,
      "error": 0.8,
      "type": "addition"
    },
    {
      "product": "C[C@@H]1N[C@@H]1NO[C@](O)(Br)CNO",
      "barrier": 42.1,
      "reaction_energy": -10.7,
      "error": 0.8,
      "type": "addition"
    }
  ]
}

* * *

{
  "reactant": "OCCc1cccc(C2CC2)c1",
  "reactions_kcal_mol": [
    {
      "product": "C=C1C=CC=C(C2CC2)C1.C=O",
      "barrier": 60.2,
      "reaction_energy": 51.0,
      "error": 0.5,
      "type": "loss of formaldehyde"
    },
    {
      "product": "C/C=C/c1cccc(CCO)c1",
      "barrier": 63.2,
      "reaction_energy": -9.3,
      "error": 2.1
    },
    {
      "product": "C=CCc1cccc(CCO)c1",
      "barrier": 65.9,
      "reaction_energy": -4.5,
      "error": 2.1
    },
    {
      "product": "C=C(C)c1cccc(CCO)c1",
      "barrier": 73.1,
      "reaction_energy": -7.5,
      "error": 2.1
    },
    {
      "product": "C=O.Cc1cccc(C2CC2)c1",
      "barrier": 93.9,
      "reaction_energy": 19.8,
      "error": 0.5,
      "type": "loss of formaldehyde"
    }
  ]
}

* * *

{
  "reactant": "C#Cc1ccccc1.C=[N+](C)[O-]",
  "reactions_kcal_mol": [
    {
      "product": "CN1CC(c2ccccc2)=CO1",
      "barrier": 15.0,
      "reaction_energy": -46.0,
      "error": 0.9,
      "type": "[3+2] cycloaddition"
    },
    {
      "product": "C#C[C@@]12C=CC=C[C@@H]1CN(C)O2",
      "barrier": 25.6,
      "reaction_energy": 6.7,
      "error": 0.9,
      "type": "cycloaddition"
    },
    {
      "product": "C=C=C1C=CC=CC1/C=[N+](\\C)[O-]",
      "barrier": 62.7,
      "reaction_energy": 9.3,
      "error": 0.9,
      "type": "addition"
    }
  ]
}

* * *

{
  "reactant": "CC(=O)Oc1cccc(C(F)(F)F)c1",
  "reactions_kcal_mol": [
    {
      "product": "C=C=O.Oc1cccc(C(F)(F)F)c1",
      "barrier": 67.9,
      "reaction_energy": 33.8,
      "error": 1.0,
      "type": "loss of ketene"
    }
  ]
}